Easiest reactions found, calculated (gas phase, electronic energies; products apart; machine-learned potential, ±2 kJ/mol)

From SC1C=CCCC1
1. C1=CCCC=C1.S; barrier 220 kJ/mol, energy change 81 kJ/mol
2. C1CC[C@H]2S[C@H]2C1; barrier 234 kJ/mol, energy change -4 kJ/mol
3. CCC/C=C\C=S; barrier 340 kJ/mol, energy change 68 kJ/mol
4. C=CCC(S)C=C; barrier 392 kJ/mol, energy change 98 kJ/mol